Computed reactions and their energies (gas phase, electronic energies; products apart; closed-shell steps only)

CO/C(C=O)=N\S
* CO.O=CC#[N+][S-], reaction energy 128 ± 2 kJ/mol  (loss of methanol)
* C[SH+]/N=C(\[O-])C=O, reaction energy 32 ± 2 kJ/mol  ([1,4] shift of a group)
* CO[C]NS.[C-]#[O+], reaction energy 166 ± 2 kJ/mol  (loss of carbon monoxide)
* CS/N=C(\O)C=O, reaction energy -57 ± 2 kJ/mol

---

C[C@@H]1CS[C@@](C)(CS)[C@H]1C
* C/C(CS)=C(\C)C(C)CS, reaction energy 83 ± 3 kJ/mol
* C=S.C[C@H]1[C@H](C)CS[C@@H]1C, reaction energy 116 ± 3 kJ/mol

---

CCOC(C)=C=CBr
* C#CC(C)(Br)OCC, reaction energy 12 ± 2 kJ/mol  ([1,3] shift of a group)
* Br.C#CC(=C)OCC, reaction energy 90 ± 2 kJ/mol  (loss of hydrogen bromide)
* C/C=[O+]/[C-](C)/C=C\Br, reaction energy 117 ± 9 kJ/mol  ([1,4] hydrogen shift)
* C=C.CC(=O)/C=C/Br, reaction energy -18 ± 2 kJ/mol  (loss of ethylene)
* CC#CCBr.CC=O, reaction energy 33 ± 2 kJ/mol  (loss of acetaldehyde)
* C=C.CC(O)=C=CBr, reaction energy 83 ± 2 kJ/mol  (loss of ethylene)

---

CC/C(C)=C(/O)SC
* CCC(C)=C=O.CS, reaction energy 77 ± 2 kJ/mol  (loss of methanethiol)
* CCC(C)C(=O)SC, reaction energy -82 ± 2 kJ/mol  ([1,3] hydrogen shift)
* [CH2-]/[S+]=C(/O)C(C)CC, reaction energy 166 ± 2 kJ/mol  ([1,4] hydrogen shift)
* C.C/C=C(\C)C(O)=S, reaction energy 3 ± 2 kJ/mol  (loss of methane)
* C=S.CC/C(C)=C\O, reaction energy 121 ± 2 kJ/mol